Calculated reactions (electronic energies, gas phase; relative to separate molecules; from a machine-learned potential)

reaction, barrier (eV)
COC#CC(O)C=O>>COC1=C=C(O)CO1,2.11 ± 0.01
COC#CC(O)C=O>>COc1cc(O)co1,2.14 ± 0.01
COC#CC(O)C=O>>COC1=C=CC(O)O1,2.43 ± 0.01
COC#CC(O)C=O>>COC(O)=C=CC=O,2.58 ± 0.01
COC#CC(O)C=O>>COC#C/C(O)=C\O,3.08 ± 0.01
COC#CC(O)C=O>>C#COC.O=CC=O,3.35 ± 0.01
C1=CN=CCC1.S=C1NCSN1>>C1=NC(SC2=NSCN2)CCC1,1.02 ± 0.04
C1=CN=CCC1.S=C1NCSN1>>C1=N[C@@H]2CC[C@H]1[C@@]1(NCSN1)S2,1.05 ± 0.04
C1=CN=CCC1.S=C1NCSN1>>C1=N[C@@H]2CC[C@H]1S[C@]21NCSN1,1.19 ± 0.04
C1=CN=CCC1.S=C1NCSN1>>C1=NC(SC2=NCSN2)CCC1,1.29 ± 0.04
C=NC(C)(O)C(C)=S>>C#N.C/C(O)=C(\C)S,1.45 ± 0.02
C=NC(C)(O)C(C)=S>>C=C1SCNC1(C)O,1.72 ± 0.02
C=NC(C)(O)C(C)=S>>C=N[C@@]1(C)O[C@@]1(C)S,2.22 ± 0.03
C=NC(C)(O)C(C)=S>>C=C(O)C(C)=S.C=N,2.35 ± 0.09
C=NC(C)(O)C(C)=S>>C=NC(C)(O)C(=C)S,2.90 ± 0.03
C=NC(C)(O)C(C)=S>>C=NC(C)=O.CC=S,3.75 ± 0.03
C=NC(C)(O)C(C)=S>>C.C=NC(=O)C(C)=S,3.99 ± 0.03
C=CC(=C=CN)OC>>COC1=CC/C1=C\N,1.65 ± 0.02
C=CC(=C=CN)OC>>COC1=CC/C1=C/N,1.65 ± 0.02
C=CC(=C=CN)OC>>C/C=C(\C#CN)OC,1.84 ± 0.02
C=CC(=C=CN)OC>>C=C/C(=C\C=N)OC,2.05 ± 0.02
C=CC(=C=CN)OC>>C=CC#CC=N.CO,2.13 ± 0.02
C=CC(=C=CN)OC>>C=C/C(=C/C=N)OC,2.21 ± 0.03
C=CC(=C=CN)OC>>C=CC#CCN.C=O,2.31 ± 0.02
C=CC(=C=CN)OC>>COC1=CC[NH2+]C=[C-]1,2.43 ± 0.02
C=CC(=C=CN)OC>>C=C/C(=C\[C]N)OC,2.57 ± 0.02
C=CC(=C=CN)OC>>C/C=C(/C#CN)OC,2.98 ± 0.03
O=C(O)C(CP)C(=O)Cl>>O/C(Cl)=C/CP.O=C=O,1.52 ± 0.03
O=C(O)C(CP)C(=O)Cl>>Cl.O=C=C(CP)C(=O)O,2.06 ± 0.03
O=C(O)C(CP)C(=O)Cl>>Cl.O=C(O)C1CPC1=O,2.52 ± 0.03
O=C(O)C(CP)C(=O)Cl>>O=CC(CPCl)C(=O)O,2.74 ± 0.03
O=C(O)C(CP)C(=O)Cl>>O=C(O)[C@@H]1CP[C@@]1(O)Cl,2.76 ± 0.03
O=C(O)C(CP)C(=O)Cl>>O=C(O)[C@@H]1CPO[C@@H]1Cl,3.30 ± 0.03
O=C(O)C(CP)C(=O)Cl>>O=C(Cl)[C@@H]1CPO[C@H]1O,3.31 ± 0.03
O=C(O)C(CP)C(=O)Cl>>O=C(Cl)[C@@H]1CPO[C@@H]1O,3.36 ± 0.03
CSC(=S)S.Cn1[nH]n(F)n(N)o1>>CSC(S)(S)Nn1on(C)[nH]n1F,1.61 ± 0.04
CN(S)C([SiH3])[SiH3]>>C/N=C/[SiH3].[SiH3]S,2.28 ± 0.02
CN(S)C([SiH3])[SiH3]>>CN1S[SiH2]C1[SiH3].[H][H],2.46 ± 0.02
CN(S)C([SiH3])[SiH3]>>CN(C[SiH3])S[SiH3],3.09 ± 0.02
O=C(CCO)C(Cl)Br>>C=C(O)C(Cl)Br.C=O,1.90 ± 0.02
O=C(CCO)C(Cl)Br>>O[C@@]1([C@H](Cl)Br)CCO1,2.32 ± 0.02
O=C(CCO)C(Cl)Br>>OCC/C(O)=C(\Cl)Br,2.90 ± 0.02
O=C(CCO)C(Cl)Br>>O=C(Br)C(Cl)CCO,2.96 ± 0.02
O=C(CCO)C(Cl)Br>>OC/C=C(\O)C(Cl)Br,3.27 ± 0.02
O=C(CCO)C(Cl)Br>>ClCBr.O=C=CCO,3.95 ± 0.02
O=C(CCO)C(Cl)Br>>C=O.CC(=O)C(Cl)Br,4.13 ± 0.02